Easiest reactions found, calculated (electronic energies, gas phase; relative to separate molecules; products apart, ions in contact)

**BrC1CNNC1.C=C=C=NC=S**
  C=C=C=NC([S-])[NH+]1CC(Br)CN1   barrier 3 ± 1 kcal/mol, ΔE -5 ± 1 kcal/mol  (addition)
  C=C=C(/N=C\S)C1(Br)CNNC1   barrier 39 ± 1 kcal/mol, ΔE -35 ± 1 kcal/mol  (addition)

**SC=C=C1CO1**
  OCC#CC=S   barrier 38 ± 1 kcal/mol, ΔE -21 ± 1 kcal/mol
  S=C/C=C1\CO1   barrier 41 ± 1 kcal/mol, ΔE -22 ± 1 kcal/mol  ([1,3] hydrogen shift)
  O=C1C/C1=C/S   barrier 53 ± 2 kcal/mol, ΔE -19 ± 1 kcal/mol  ([1,3] shift of a group)
  COC#CC=S   barrier 55 ± 1 kcal/mol, ΔE -8 ± 1 kcal/mol

**NN1N2OC(=C=O)N12**
  N[N+]1=NOC(=C=O)[N-]1   barrier 6 ± 1 kcal/mol, ΔE -45 ± 1 kcal/mol  (ring opening)
  N/N=N/N=C=O.[C-]#[O+]   barrier 14 ± 2 kcal/mol, ΔE -122 ± 1 kcal/mol  (loss of carbon monoxide)

**C[C@@H](C(=O)Br)[Si@@H]1CO1**
  Br.CC(=C=O)[SiH]1CO1   barrier 37 ± 1 kcal/mol, ΔE 20 ± 1 kcal/mol  (loss of hydrogen bromide)
  C/C(=C(/O)Br)[SiH]1CO1   barrier 67 ± 1 kcal/mol, ΔE 11 ± 1 kcal/mol  ([1,3] hydrogen shift)

**CC1=C(/C(Cl)=C(/Cl)ON=S)S1**
  CC1=C(/C(Cl)=C(\[O-])Cl)S1.N#[S+]   barrier 4 ± 2 kcal/mol, ΔE -22 ± 2 kcal/mol  (dissociation)

**CCP(C)[C@@H](N)[C@H](Cl)OCl**
  CCP(C)C=[NH2+].O=CCl.[Cl-]   barrier 29 ± 2 kcal/mol, ΔE -34 ± 1 kcal/mol
  CC=P(C)(Cl)C(N)C(O)Cl   barrier 43 ± 2 kcal/mol, ΔE -37 ± 1 kcal/mol
  CCP(C)/C(N)=C\OCl.Cl   barrier 49 ± 1 kcal/mol, ΔE 15 ± 1 kcal/mol  (loss of hydrogen chloride)